Isomers, calculated energies in kcal/mol (gas phase, electronic energies; best shapes found; from a machine-learned potential, ±0.5 kcal/mol)

C=C(C)C(=S)S < CC1=C(S)SC1 < CC(=C=S)CS
0, 7, 11